Calculated reactions, lowest barriers found (gas phase, no zero-point energy; reactants and products apart; closed-shell steps only; machine-learned potential)

{
 "reactant": "CCCSSC.S=C1N=C(Br)[C]N1",
 "reactions_kcal_mol": [
  {
   "product": "CSSC[C@H](C)[C@H]1NC(=S)N=C1Br",
   "barrier": 9.3,
   "reaction_energy": -67.6,
   "error": 0.9,
   "type": "addition"
  }
 ]
}
{
 "reactant": "C[SiH2]C1C/C1=C/C=O",
 "reactions_kcal_mol": [
  {
   "product": "C[SiH2]O/C=C\\C1=CC1",
   "barrier": 30.8,
   "reaction_energy": 2.4,
   "error": 0.7,
   "type": "[1,5] shift of a group"
  },
  {
   "product": "C[Si@H]1OC=C[C@H]2C[C@@H]21",
   "barrier": 38.9,
   "reaction_energy": -27.6,
   "error": 0.6
  },
  {
   "product": "C[Si@H]1OC=C[C@@H]2C[C@H]21",
   "barrier": 40.4,
   "reaction_energy": -27.1,
   "error": 0.6
  }
 ]
}
{
 "reactant": "CC(=O)CC1(O)CN1C",
 "reactions_kcal_mol": [
  {
   "product": "C=C(C)O.CN1CC1=O",
   "barrier": 45.0,
   "reaction_energy": 31.3,
   "error": 0.6
  },
  {
   "product": "[CH2-]/[N+](C)=C(\\O)CC(C)=O",
   "barrier": 50.5,
   "reaction_energy": 25.5,
   "error": 0.7,
   "type": "ring opening"
  },
  {
   "product": "CN1C[C@]12C[C@@](C)(O)O2",
   "barrier": 56.2,
   "reaction_energy": 16.2,
   "error": 0.6
  },
  {
   "product": "CNCC(=O)CC(C)=O",
   "barrier": 57.3,
   "reaction_energy": -16.2,
   "error": 2.1
  },
  {
   "product": "C=NC(C)(O)CC(C)=O",
   "barrier": 65.7,
   "reaction_energy": -18.8,
   "error": 2.1
  },
  {
   "product": "C/C(O)=C\\C1(O)CN1C",
   "barrier": 69.0,
   "reaction_energy": 14.1,
   "error": 0.6,
   "type": "[1,3] hydrogen shift"
  },
  {
   "product": "C=C=O.CN1CC1(C)O",
   "barrier": 93.7,
   "reaction_energy": 30.1,
   "error": 0.6,
   "type": "loss of ketene"
  }
 ]
}
{
 "reactant": "COC/C(Br)=C\\N",
 "reactions_kcal_mol": [
  {
   "product": "C=C(Br)C=N.CO",
   "barrier": 37.9,
   "reaction_energy": 13.5,
   "error": 0.5,
   "type": "loss of methanol"
  },
  {
   "product": "C=C(Br)CN.C=O",
   "barrier": 51.7,
   "reaction_energy": 13.5,
   "error": 0.5,
   "type": "loss of formaldehyde"
  },
  {
   "product": "COCC(Br)C=N",
   "barrier": 65.6,
   "reaction_energy": -0.6,
   "error": 0.5,
   "type": "[1,3] hydrogen shift"
  },
  {
   "product": "Br.COCC#CN",
   "barrier": 74.5,
   "reaction_energy": 37.1,
   "error": 0.5,
   "type": "loss of hydrogen bromide"
  },
  {
   "product": "Br.COC=C=CN",
   "barrier": 76.3,
   "reaction_energy": 30.8,
   "error": 0.5,
   "type": "loss of hydrogen bromide"
  }
 ]
}
{
 "reactant": "N=C1C=CC1Br.NC1=C(S)C1",
 "reactions_kcal_mol": [
  {
   "product": "N=C1[C@H](Br)C[C@H]1[C@@]1(N)CC1=S",
   "barrier": 13.2,
   "reaction_energy": -41.0,
   "error": 0.8,
   "type": "addition"
  },
  {
   "product": "N=C1C[C@H]([C@]2(N)CC2=S)[C@H]1Br",
   "barrier": 20.1,
   "reaction_energy": -41.0,
   "error": 0.8,
   "type": "addition"
  },
  {
   "product": "N=C1[C@H](Br)C[C@@H]1SC1=C(N)C1",
   "barrier": 59.4,
   "reaction_energy": -29.1,
   "error": 0.8,
   "type": "addition"
  }
 ]
}
{
 "reactant": "C=C(C)/C(CN)=C(/C)CC",
 "reactions_kcal_mol": [
  {
   "product": "CC/C(C)=C1/CNC1(C)C",
   "barrier": 71.8,
   "reaction_energy": 4.5,
   "error": 0.7
  },
  {
   "product": "C.C=C=C(CN)/C(C)=C\\C",
   "barrier": 92.8,
   "reaction_energy": 30.3,
   "error": 0.7,
   "type": "loss of methane"
  },
  {
   "product": "CC/C(C)=C1/CNCC1C",
   "barrier": 97.3,
   "reaction_energy": -10.6,
   "error": 0.7
  },
  {
   "product": "CC1=C(C)C(CN)=C(C)C1.[H][H]",
   "barrier": 99.3,
   "reaction_energy": 8.8,
   "error": 2.1,
   "type": "loss of hydrogen"
  },
  {
   "product": "C=C(C)/C=C(/C)CC.C=N",
   "barrier": 99.5,
   "reaction_energy": 21.1,
   "error": 0.7
  }
 ]
}
{
 "reactant": "CC/C(O)=N/C(C)=N/N",
 "reactions_kcal_mol": [
  {
   "product": "CCC(=O)/N=C(/C)NN",
   "barrier": 4.7,
   "reaction_energy": -2.0,
   "error": 0.6,
   "type": "[1,5] hydrogen shift"
  },
  {
   "product": "CC=C=N/C(C)=N/N.O",
   "barrier": 90.2,
   "reaction_energy": 43.1,
   "error": 0.6,
   "type": "loss of water"
  }
 ]
}
{
 "reactant": "O=C=C1[C@@H]2B[C@H]12",
 "reactions_kcal_mol": [
  {
   "product": "B=CC=C=C=O",
   "barrier": 32.9,
   "reaction_energy": 3.9,
   "error": 0.4
  },
  {
   "product": "[O+]#CC1=C2[BH2-]C21",
   "barrier": 67.3,
   "reaction_energy": 43.1,
   "error": 0.5,
   "type": "[1,2] hydrogen shift"
  }
 ]
}
{
 "reactant": "OC[C@H]1P2CC[C@]1(O)C2",
 "reactions_kcal_mol": [
  {
   "product": "C=CC1(O)CCP(O)C1",
   "barrier": 64.1,
   "reaction_energy": -13.2,
   "error": 0.6
  },
  {
   "product": "OCCC1(O)CC=PC1",
   "barrier": 69.2,
   "reaction_energy": 3.1,
   "error": 2.1
  },
  {
   "product": "C=C1P2CCC1(O)C2.O",
   "barrier": 71.9,
   "reaction_energy": 15.4,
   "error": 0.6,
   "type": "loss of water"
  },
  {
   "product": "CP1CCC(=O)C1CO",
   "barrier": 75.2,
   "reaction_energy": -10.5,
   "error": 0.6
  },
  {
   "product": "O=C1CCP(CCO)C1",
   "barrier": 76.3,
   "reaction_energy": -9.2,
   "error": 0.6
  },
  {
   "product": "O.OCC1=P23CCC12C3",
   "barrier": 87.7,
   "reaction_energy": 65.1,
   "error": 0.6,
   "type": "loss of water"
  }
 ]
}
{
 "reactant": "C[C@H]1C=C[C@H](N)ON1C",
 "reactions_kcal_mol": [
  {
   "product": "CC(/C=C\\C=N)N(C)O",
   "barrier": 58.6,
   "reaction_energy": 13.5,
   "error": 0.6
  },
  {
   "product": "CC1=CC=CON1C.N",
   "barrier": 63.1,
   "reaction_energy": 19.3,
   "error": 0.7,
   "type": "loss of ammonia"
  },
  {
   "product": "C[C@H]1C[C@@H]2N[C@@H]2ON1C",
   "barrier": 83.2,
   "reaction_energy": 17.4,
   "error": 0.6
  }
 ]
}
{
 "reactant": "C[C@H](O)[C@@H]1OCC[C@@H]1NO",
 "reactions_kcal_mol": [
  {
   "product": "C[C@H](O)[C@@H]1OCCC1=N.O",
   "barrier": 63.0,
   "reaction_energy": -28.5,
   "error": 0.7,
   "type": "loss of water"
  },
  {
   "product": "C[C@H](O)[C@H]1N[C@@H](O)CCO1",
   "barrier": 79.1,
   "reaction_energy": -40.4,
   "error": 0.8
  },
  {
   "product": "C.O=C[C@@H]1OCC[C@@H]1NO",
   "barrier": 89.4,
   "reaction_energy": 14.5,
   "error": 0.7,
   "type": "loss of methane"
  },
  {
   "product": "C[C@H](O)[C@@H](C=N)OCCO",
   "barrier": 91.2,
   "reaction_energy": -16.4,
   "error": 0.7
  },
  {
   "product": "CC=O.ONC1CCOC1",
   "barrier": 93.2,
   "reaction_energy": 18.6,
   "error": 0.7,
   "type": "loss of acetaldehyde"
  },
  {
   "product": "CC(O)COCC/C=N\\O",
   "barrier": 98.3,
   "reaction_energy": 6.5,
   "error": 0.7
  }
 ]
}
{
 "reactant": "CC(C)(N)N1CCO1",
 "reactions_kcal_mol": [
  {
   "product": "C=NC(C)(C)N.C=O",
   "barrier": 37.8,
   "reaction_energy": -21.6,
   "error": 2.1,
   "type": "retro-[2+2] cycloaddition"
  },
  {
   "product": "C1CON1.CC(C)=N",
   "barrier": 55.0,
   "reaction_energy": 22.2,
   "error": 0.6
  },
  {
   "product": "C=C(C)N1CCO1.N",
   "barrier": 71.2,
   "reaction_energy": 19.2,
   "error": 0.6,
   "type": "loss of ammonia"
  }
 ]
}